Loss of ethanol: 4 computed examples (gas phase, electronic energies; closed-shell steps only; from a machine-learned potential, ±0.6 kcal/mol)

barrier in kcal/mol
CBC(=N)OCC → CBC#N.CCO: 61.0
CO/C(O)=C(\C)CCCO → C=C(C)C(=O)OC.CCO: 63.9
CCO/C(=C\SC)CC → CC=C=CSC.CCO: 81.8
CC(C)(CN)C(O)CCO → CC(C)(C=O)CN.CCO: 91.9